[1,3] hydrogen shift, calculated (gas phase, electronic energies; closed-shell steps only; from a machine-learned potential, ±0.7 kcal/mol)

barrier, reaction energy in kcal/mol
O=[N+]([O-])Nc1ccc(F)cc1 | [O-]/[N+](O)=N\c1ccc(F)cc1 | 36.1 | 6.2
C#CCC(=O)N=C | C#C/C=C(/O)N=C | 61.9 | 8.6
O=C(C[SiH3])/N=C/c1ccc(Cl)cc1 | OC(=C\[SiH3])/N=C/c1ccc(Cl)cc1 | 63.8 | 11.9
CS(=O)(=O)/C=N/C(=O)CB(O)O | C=S(=O)(O)/C=N/C(=O)CB(O)O | 65.5 | 46.5
C=NC(=O)COC(C)=O | C=N/C(O)=C\OC(C)=O | 69.8 | 17.2
CC1(O)SSCC1=O | CC1(O)SSC=C1O | 72.2 | 10.0